Calculated reactions, lowest barriers found (gas phase, electronic energies; reactants and products apart; closed-shell steps only; from a machine-learned potential)

reactant: O=N[C@H]1NC[C@]1(O)Br
product: O=C(Br)CN/C=N/O
reaction energy: -41 ± 1 kcal/mol
barrier: 29 ± 1 kcal/mol

reactant: O=N[C@H]1NC[C@]1(O)Br
product: O=C(Br)C/[NH+]=C/N[O-]
reaction energy: -30 ± 1 kcal/mol
barrier: 37 ± 1 kcal/mol

reactant: O=N[C@H]1NC[C@]1(O)Br
product: Br.O=NC1NCC1=O
reaction energy: 12 ± 1 kcal/mol
barrier: 38 ± 1 kcal/mol

reactant: O=N[C@H]1NC[C@]1(O)Br
product: Br.O=NC1=C(O)CN1
reaction energy: 20 ± 1 kcal/mol
barrier: 46 ± 1 kcal/mol

reactant: O=N[C@H]1NC[C@]1(O)Br
product: Br.O=NC1NC=C1O
reaction energy: 27 ± 1 kcal/mol
barrier: 47 ± 1 kcal/mol

reactant: O=N[C@H]1NC[C@]1(O)Br
product: N=O.OC1(Br)C=NC1
reaction energy: 30 ± 2 kcal/mol
barrier: 47 ± 2 kcal/mol

reactant: O=N[C@H]1NC[C@]1(O)Br
product: O/N=C1/NCC1(O)Br
reaction energy: -20 ± 1 kcal/mol
barrier: 63 ± 1 kcal/mol

reactant: C=C(Cl)N(C)OCC
product: C/N=C(\C)Cl.CC=O
reaction energy: -32 ± 1 kcal/mol
barrier: 34 ± 1 kcal/mol

reactant: C=C(Cl)N(C)OCC
product: C#CN(C)OCC.Cl
reaction energy: 38 ± 1 kcal/mol
barrier: 44 ± 1 kcal/mol

reactant: CN1CCC1(C)S
product: C[NH+]1CCC1(C)[S-]
reaction energy: 13 ± 1 kcal/mol
barrier: 27 ± 1 kcal/mol

reactant: CN1CCC1(C)S
product: C=C1CCN1C.S
reaction energy: 20 ± 1 kcal/mol
barrier: 37 ± 1 kcal/mol

reactant: CN1CCC1(C)S
product: C=C(C)S.C=NC
reaction energy: 17 ± 1 kcal/mol
barrier: 57 ± 2 kcal/mol

reactant: CN1CCC1(C)S
product: C=C(S)CCNC
reaction energy: -2 ± 1 kcal/mol
barrier: 66 ± 1 kcal/mol

reactant: CN1CCC1(C)S
product: CCN(C)C(C)=S
reaction energy: -20 ± 1 kcal/mol
barrier: 70 ± 1 kcal/mol

reactant: CNC(=C=O)OC
product: C=O.CNC#CO
reaction energy: 35 ± 1 kcal/mol
barrier: 61 ± 1 kcal/mol

reactant: CNC(=C=O)OC
product: C=N.COC#CO
reaction energy: 49 ± 1 kcal/mol
barrier: 66 ± 1 kcal/mol

reactant: COC(O)CNSN
product: CO.NSNCC=O
reaction energy: 18 ± 1 kcal/mol
barrier: 47 ± 1 kcal/mol

reactant: COC(O)CNSN
product: COC(O)CN=S.N
reaction energy: 29 ± 1 kcal/mol
barrier: 56 ± 1 kcal/mol

reactant: COC(O)CNSN
product: CO/C=C/NSN.O
reaction energy: 20 ± 1 kcal/mol
barrier: 71 ± 1 kcal/mol

reactant: COC(O)CNSN
product: CNSN.COC=O
reaction energy: 6 ± 1 kcal/mol
barrier: 86 ± 1 kcal/mol

reactant: C=CC(O)/C(N)=C(/C)O
product: C=C/C=C(\N)C(C)=O.O
reaction energy: -10 ± 1 kcal/mol
barrier: 28 ± 1 kcal/mol

reactant: C=CC(O)/C(N)=C(/C)O
product: CC1=C(N)[C@H](O)[C@@H](C)O1
reaction energy: -15 ± 1 kcal/mol
barrier: 51 ± 1 kcal/mol

reactant: C=CC(O)/C(N)=C(/C)O
product: CC1=C(N)C(O)CCO1
reaction energy: -15 ± 1 kcal/mol
barrier: 66 ± 1 kcal/mol

reactant: C=CC(O)/C(N)=C(/C)O
product: C[C@]1(O)CC[C@H](O)C1=N
reaction energy: -22 ± 1 kcal/mol
barrier: 66 ± 1 kcal/mol

reactant: CC1CCPN1C=C=O
product: CC1CCP=[N+]1/C=C/[O-]
reaction energy: -2 ± 1 kcal/mol
barrier: 19 ± 1 kcal/mol

reactant: CC1CCPN1C=C=O
product: C#CO.CC1CCP=N1
reaction energy: 41 ± 1 kcal/mol
barrier: 59 ± 1 kcal/mol

reactant: CC1CCPN1C=C=O
product: C/C=C/C[PH]#[N+]/C=C/[O-]
reaction energy: 8 ± 1 kcal/mol
barrier: 65 ± 1 kcal/mol

reactant: N=C1S[C@H]2S[C@@H]12.N=C=C=C1CO1
product: N#C/C(=C1\CO1)[C@]1(N)S[C@H]2S[C@H]21
reaction energy: -55 ± 1 kcal/mol
barrier: 8 ± 1 kcal/mol

reactant: N=C1S[C@H]2S[C@@H]12.N=C=C=C1CO1
product: N#C/C(N[C@H]1S[C@H]2S[C@H]21)=C1\CO1
reaction energy: -48 ± 1 kcal/mol
barrier: 30 ± 1 kcal/mol

reactant: C=C=CC(C)(O)SC
product: C=C/C=C(/C)O.C=S
reaction energy: 9 ± 1 kcal/mol
barrier: 37 ± 1 kcal/mol

reactant: C=C=CC(C)(O)SC
product: C=C/C=C(\C)O.C=S
reaction energy: 10 ± 1 kcal/mol
barrier: 39 ± 1 kcal/mol

reactant: C=C=CC(C)(O)SC
product: C#CC.CSC(C)=O
reaction energy: 2 ± 1 kcal/mol
barrier: 41 ± 1 kcal/mol

reactant: C=C=CC(C)(O)SC
product: C=C=CC(C)=O.CS
reaction energy: 8 ± 1 kcal/mol
barrier: 44 ± 1 kcal/mol

reactant: C=C=CC(C)(O)SC
product: C#C/C=C(\C)O.CS
reaction energy: 18 ± 1 kcal/mol
barrier: 53 ± 1 kcal/mol

reactant: C=C=CC(C)(O)SC
product: C#CC.C=C(O)SC
reaction energy: 24 ± 1 kcal/mol
barrier: 62 ± 1 kcal/mol

reactant: C=C=CC(C)(O)SC
product: C=C=C=C(C)O.CS
reaction energy: 28 ± 1 kcal/mol
barrier: 66 ± 1 kcal/mol

reactant: C=C=CC(C)(O)SC
product: C=C=C.CSC(C)=O
reaction energy: 4 ± 1 kcal/mol
barrier: 75 ± 1 kcal/mol

reactant: C=C=CC(C)(O)SC
product: C.C=C=CC(=O)SC
reaction energy: 0 ± 1 kcal/mol
barrier: 86 ± 1 kcal/mol

reactant: BC#C.C1=NOCON1
product: B=CCC1=NOCON1
reaction energy: -17 ± 1 kcal/mol
barrier: 56 ± 1 kcal/mol

reactant: BC#C.C1=NOCON1
product: C#C[BH2-]C1=NOCO[NH2+]1
reaction energy: -1 ± 1 kcal/mol
barrier: 81 ± 1 kcal/mol

reactant: BC#C.C1=NOCON1
product: B/C=C/C1=NOCON1
reaction energy: -38 ± 1 kcal/mol
barrier: 84 ± 1 kcal/mol

reactant: C=CC(C#N)(CCCS)OC
product: C/C=C(\C#N)CCCS.C=O
reaction energy: 5 ± 1 kcal/mol
barrier: 46 ± 1 kcal/mol

reactant: C=CC(C#N)(CCCS)OC
product: COC1(C#N)CCCSCC1
reaction energy: -17 ± 1 kcal/mol
barrier: 60 ± 1 kcal/mol

reactant: C=CC(C#N)(CCCS)OC
product: C=CC(=C=N)OC.C=CCS
reaction energy: 51 ± 1 kcal/mol
barrier: 69 ± 1 kcal/mol

reactant: C=CC(C#N)(CCCS)OC
product: C#C.COC(=C=N)CCCS
reaction energy: 68 ± 1 kcal/mol
barrier: 83 ± 1 kcal/mol

reactant: C=CC(C#N)(CCCS)OC
product: C[C@H]1CO[C@]1(C#N)CCCS
reaction energy: -5 ± 1 kcal/mol
barrier: 98 ± 1 kcal/mol

reactant: C=NSC=O.F/C=C1/OC1=S
product: C=[N+](SC=O)C(F)C1=C([S-])O1
reaction energy: 20 ± 1 kcal/mol
barrier: 27 ± 1 kcal/mol